Calculated reaction energies (gas phase, no zero-point energy; products apart)

From CBC(=S)C#CF
* C[BH-]1[S+]=C1C#CF, ΔE = 26.1 ± 0.5 kcal/mol  (ring closure (ring of 3))

---

From C=CCCNC(C)=O
* C=CCC/N=C(\C)O, ΔE = 14.3 ± 0.6 kcal/mol  ([1,3] hydrogen shift)
* C=CC.C=NC(C)=O, ΔE = 32.7 ± 0.6 kcal/mol  (loss of propene)
* CC1=NCCC(C)O1, ΔE = -1.7 ± 0.6 kcal/mol
* CC1=NCCCCO1, ΔE = 8.6 ± 0.6 kcal/mol
* C=C1NCCCCO1, ΔE = 16.9 ± 0.6 kcal/mol
* C=C=O.C=CCCN, ΔE = 42.7 ± 0.6 kcal/mol  (loss of ketene)
* CC1NCC=CCO1, ΔE = 21.1 ± 0.6 kcal/mol
* C.C=CCCN=C=O, ΔE = 15.6 ± 0.6 kcal/mol  (loss of methane)

---

From CNC(=O)CB(O)O
* C=C(NC)OB(O)O, ΔE = 2.7 ± 0.6 kcal/mol  ([1,3] shift of a group)
* C=C=O.CNB(O)O, ΔE = 24.4 ± 0.6 kcal/mol  (loss of ketene)
* CNC1(O)CB(O)O1, ΔE = 34.6 ± 0.6 kcal/mol
* C/N=C(/O)CB(O)O, ΔE = 16.2 ± 0.6 kcal/mol  ([1,3] hydrogen shift)
* C[NH2+][B-]1(O)CC(=O)O1, ΔE = 21.6 ± 0.6 kcal/mol
* CN/C(O)=C/B(O)O, ΔE = 15.1 ± 0.6 kcal/mol  ([1,3] hydrogen shift)
* CNC(C)=O.O=BO, ΔE = 28.9 ± 0.6 kcal/mol
* COC(=N)CB(O)O, ΔE = 18.6 ± 0.6 kcal/mol  ([1,3] shift of a group)

---

From C=N[C@H](O)[C@H](O)OC
* C=NC(O)C=O.CO, ΔE = 16.2 ± 0.6 kcal/mol  (loss of methanol)
* C=N.COC(O)C=O, ΔE = 19.5 ± 0.6 kcal/mol

---

From O=C(CCCO)NCB(O)O
* OCCCC1(O)NCB(O)O1, ΔE = 18.3 ± 0.8 kcal/mol
* CN(B(O)O)C(=O)CCCO, ΔE = -20.2 ± 0.8 kcal/mol
* CCCO.O=C=NCB(O)O, ΔE = 20.7 ± 0.8 kcal/mol
* CNC(=O)CCC(O)B(O)O, ΔE = 3.1 ± 0.8 kcal/mol
* C=O.CCC(=O)NCB(O)O, ΔE = 21.2 ± 0.8 kcal/mol  (loss of formaldehyde)
* C=O.CCC1=[NH+]C[B-](O)(O)O1, ΔE = 22.5 ± 0.8 kcal/mol  (loss of formaldehyde)
* N=CB(O)O.O=CCCCO, ΔE = 39.3 ± 0.8 kcal/mol

---

From C=COC(C)/C(=C\C)CN
* C/C=C(\CN)C(C)CC=O, ΔE = -14.3 ± 0.7 kcal/mol  ([3,3] sigmatropic shift)
* C/C=C(/CN)C(C)CC=O, ΔE = -14.7 ± 0.7 kcal/mol  ([3,3] sigmatropic shift)

---

From O=C(CCc1ccccc1)NCS
* O=C(CCc1ccccc1)[NH2+]C[S-], ΔE = 39.1 ± 0.9 kcal/mol  ([1,3] hydrogen shift)
* C=C(NCS)OC1C=CC=CC1=C, ΔE = 66.5 ± 0.9 kcal/mol  ([3,3] sigmatropic shift)
* CCc1ccccc1.O=C=NCS, ΔE = 22.2 ± 0.9 kcal/mol

---

From C=C(Cl)C1=C(N=O)CC1
* [O-][N+]1=C2CCC2=C(Cl)C1, ΔE = -2.4 ± 2.1 kcal/mol  (ring closure (ring of 5))
* C=C(Cl)C(=C)C(=C)N=O, ΔE = -3.2 ± 2.1 kcal/mol  (ring opening)
* Cl[C@]12C[C@]13CCC3=NO2, ΔE = 0.8 ± 2.1 kcal/mol
* N=C1CC/C1=C(\Cl)C=O, ΔE = -52.1 ± 2.1 kcal/mol
* C=C(Cl)C1=CC/C1=N\O, ΔE = -15.5 ± 2.1 kcal/mol  ([1,5] hydrogen shift)
* C=C=C1CC=C1N=O.Cl, ΔE = 35.4 ± 2.1 kcal/mol  (loss of hydrogen chloride)
* C#CC1=C(N=O)CC1.Cl, ΔE = 31.3 ± 2.1 kcal/mol  (loss of hydrogen chloride)